Easiest reactions found, calculated (gas phase, electronic energies; relative to separate molecules; closed-shell steps only; ±0.9 kcal/mol)

OC12CN(C1)C2.SN1CCSC1
1. OC12C[N+](CCN(S)C[S-])(C1)C2; ΔE 27.1 kcal/mol   activation energy 66.0 kcal/mol